Computed reactions, easiest found (electronic energies, gas phase; ±0.3 kcal/mol)

# O=C=CC1CC1=O

| product | barrier (kcal/mol) | reaction energy (kcal/mol) |
|---|---|---|
| C=C1C=CC(=O)O1 | 9.2 | -50.9 |
| O=C1C=CCC1=O | 40.1 | -42.8 |
| O=C1C=C2CC2O1 | 59.4 | 5.2 |
| C=C(C=O)C=C=O | 62.9 | -29.1 |